Computed reactant, transition state and product (gas phase, electronic energies; ±0.6 kcal/mol)

CS[C@H]1[C@H]2[C@@H]1[C@H]2[Si](C)(C)C → CS/C=C/C=C/[Si](C)(C)C

26
reactant, positions in Å
C -1.1 1.3 0.9
C -1.7 0.4 0.0
C -0.9 1.5 -0.5
C 0.3 1.3 0.4
S -3.5 0.5 -0.2
C -3.6 -0.1 -1.9
Si 1.5 -0.2 0.4
C 0.9 -1.4 1.8
C 3.2 0.4 0.8
C 1.4 -1.1 -1.2
H -1.5 2.0 1.6
H -1.3 -0.7 -0.0
H -1.1 2.3 -1.2
H 0.9 2.2 0.5
H -3.1 0.6 -2.5
H -3.2 -1.1 -2.0
H -4.7 -0.1 -2.1
H 0.9 -0.9 2.7
H -0.1 -1.8 1.6
H 1.6 -2.2 1.9
H 3.2 0.9 1.8
H 3.9 -0.4 0.9
H 3.5 1.1 0.0
H 0.4 -1.4 -1.5
H 1.8 -0.4 -2.0
H 2.1 -1.9 -1.2

26
transition state, 40.0 kcal/mol above the reactant
C -0.7 1.8 1.2
C -1.8 0.4 -0.1
C -1.0 1.6 -0.2
C 0.4 1.4 0.4
S -3.6 0.4 -0.5
C -3.5 -0.2 -2.2
Si 1.4 -0.2 0.4
C 0.8 -1.3 1.8
C 3.1 0.4 0.9
C 1.4 -1.1 -1.2
H -1.2 1.3 2.1
H -1.4 -0.5 0.3
H -1.2 2.4 -0.9
H 1.0 2.3 0.0
H -3.0 0.4 -2.8
H -3.1 -1.2 -2.2
H -4.6 -0.3 -2.5
H 0.7 -0.8 2.7
H -0.2 -1.7 1.6
H 1.5 -2.1 1.9
H 3.2 0.9 1.8
H 3.8 -0.5 1.0
H 3.6 1.0 0.1
H 0.5 -1.4 -1.5
H 1.8 -0.4 -2.0
H 2.1 -1.9 -1.2

26
product, -32.5 kcal/mol relative to the reactant
C -0.5 0.4 -0.1
C -2.9 0.8 -0.3
C -1.7 1.1 -0.6
C 0.8 0.7 -0.4
S -4.3 1.7 -0.7
C -5.6 0.4 -0.8
Si 2.2 -0.3 0.2
C 1.6 -1.7 1.3
C 3.4 0.8 1.2
C 3.2 -0.9 -1.2
H -0.7 -0.5 0.5
H -3.1 -0.1 0.3
H -1.5 2.0 -1.2
H 0.9 1.6 -1.0
H -5.4 -0.3 -1.6
H -5.6 -0.1 0.2
H -6.5 0.9 -1.0
H 1.1 -1.3 2.2
H 0.9 -2.3 0.7
H 2.5 -2.3 1.6
H 2.8 1.2 2.1
H 4.2 0.3 1.6
H 3.7 1.7 0.7
H 2.6 -1.6 -1.9
H 3.6 -0.1 -1.9
H 4.1 -1.5 -0.9

Bond lengths, start to saddle to product (Å; atoms in order): C1-C2 1.49, 2.23, 2.45; C3-C4 1.51, 1.57, 2.48


CC(=S)CNC=O → CC1(S)CN=CO1

14
reactant, positions in Å
C 2.0 0.5 1.0
C 0.9 0.8 0.1
S 0.9 2.1 -0.9
C -0.2 -0.3 0.1
N -1.3 0.0 -0.8
C -2.3 -0.9 -0.9
O -2.4 -1.9 -0.3
H 1.7 0.4 2.0
H 2.5 -0.5 0.8
H 2.8 1.2 1.0
H 0.3 -1.2 -0.2
H -0.5 -0.4 1.1
H -1.2 0.9 -1.3
H -3.1 -0.5 -1.6

14
transition state, 46.5 kcal/mol above the reactant
C 1.8 -0.2 0.6
C 0.6 0.4 0.1
S 0.5 1.8 -0.8
C -0.8 0.1 0.8
N -1.8 0.2 -0.2
C -1.5 -0.6 -1.2
O -0.3 -1.1 -1.3
H 2.0 -0.0 1.6
H 1.8 -1.3 0.4
H 2.7 0.2 0.0
H -0.7 -1.0 1.2
H -0.9 0.7 1.6
H -1.0 1.5 -0.8
H -2.2 -0.7 -2.0

14
product, 5.6 kcal/mol relative to the reactant
C 1.7 -0.4 0.3
C 0.4 0.2 -0.1
S 0.7 2.0 -0.5
C -0.8 0.0 0.9
N -1.9 -0.4 0.0
C -1.4 -0.7 -1.1
O -0.1 -0.4 -1.3
H 2.0 0.0 1.3
H 1.5 -1.5 0.5
H 2.4 -0.3 -0.4
H -0.6 -0.7 1.6
H -1.1 1.0 1.4
H -0.6 2.3 -0.7
H -2.0 -1.1 -2.0

Changing bonds at start, saddle and product (Å; atoms numbered as listed): N5-H13 1.01, 1.59, 3.13; C2-O7 4.25, 2.30, 1.45; S3-H13 2.47, 1.50, 1.34